Computed reactions, easiest found (gas phase, no zero-point energy; products apart; from a machine-learned potential, ±3 kJ/mol)

COC(=O)c1ccnc(O)c1
* COC(=O)c1cc[nH]c(=O)c1, barrier 160 kJ/mol   energy change +3 kJ/mol  (hydrogen shift)
* C=O.O[C]c1ccnc(O)c1, barrier 449 kJ/mol   energy change +376 kJ/mol  (loss of formaldehyde)